[R]CC(=O)Cl with formaldehyde oxide ([3+2] cycloaddition): calculated barriers for 5 substituents R (electronic energies, gas phase; relative to separate molecules; lowest routes found; ±0.6 kcal/mol)

R = silyl: C=[O+][O-].O=C(Cl)C[SiH3] → [SiH3]CC1(Cl)OCOO1

barrier, kcal/mol
C=[O+][O-].CC(=O)NCC(=O)Cl → CC(=O)NCC1(Cl)OCOO1: -6.3
C=[O+][O-].CSCC(=O)Cl → CSCC1(Cl)OCOO1: -4.0
C=[O+][O-].CC(=O)Cl → CC1(Cl)OCOO1: -3.9
C=[O+][O-].O=C(Cl)C[SiH3] → [SiH3]CC1(Cl)OCOO1: -3.2
C=[O+][O-].CC(=O)CCC(=O)Cl → CC(=O)CCC1(Cl)OCOO1: -1.9